Easiest reactions found, calculated (gas phase, no zero-point energy; reactants and products apart; from a machine-learned potential)

# O=N/C(Cl)=C/O.Oc1cnoc1
→ O=C[C@](Cl)(N=O)[C@@]1(O)C=NOC1: Ea = 136 ± 4 kJ/mol, ΔE = -6 ± 4 kJ/mol
→ O=N[C@](Cl)(CO)[C@H]1ON=CC1=O: Ea = 170 ± 4 kJ/mol, ΔE = -38 ± 4 kJ/mol
→ O=C[C@](Cl)(N=O)[C@@H]1ON=C[C@H]1O: Ea = 193 ± 4 kJ/mol, ΔE = 1 ± 4 kJ/mol
→ O=CC(Cl)(N=O)N1CC(O)=CO1: Ea = 225 ± 9 kJ/mol, ΔE = 83 ± 4 kJ/mol
→ O/N=C(\Cl)C(O)c1nocc1O: Ea = 258 ± 9 kJ/mol, ΔE = -146 ± 4 kJ/mol

* * *

# C[C@H]1C=C=CS[C@@H]1/N=C\Cl
→ C#C/C=C\C.S=C/N=C\Cl: Ea = 144 ± 3 kJ/mol, ΔE = 64 ± 3 kJ/mol
→ C#C[C@H]1S[C@H](/N=C\Cl)[C@H]1C: Ea = 193 ± 9 kJ/mol, ΔE = -28 ± 3 kJ/mol
→ C[C@@]12CC1=CS[C@@H]2/N=C\Cl: Ea = 216 ± 3 kJ/mol, ΔE = 6 ± 3 kJ/mol
→ C=CC=C=CS/C=N\CCl: Ea = 350 ± 3 kJ/mol, ΔE = -8 ± 3 kJ/mol

* * *

# CC(=C=O)C(N)CCl
→ CC(=C=O)CC=N.Cl: Ea = 185 ± 2 kJ/mol, ΔE = 60 ± 2 kJ/mol
→ C/C(=C/CN)C(=O)Cl: Ea = 194 ± 2 kJ/mol, ΔE = -38 ± 2 kJ/mol
→ CC#CO.N=CCCl: Ea = 218 ± 2 kJ/mol, ΔE = 212 ± 2 kJ/mol
→ C[C@]1(C(=O)Cl)C[C@H]1N: Ea = 226 ± 9 kJ/mol, ΔE = -30 ± 2 kJ/mol
→ CC#CO.N/C=C\Cl: Ea = 260 ± 3 kJ/mol, ΔE = 206 ± 2 kJ/mol
→ C=C(N)C(C)=C=O.Cl: Ea = 264 ± 2 kJ/mol, ΔE = 43 ± 2 kJ/mol
→ CC1=C(O)NC1CCl: Ea = 274 ± 2 kJ/mol, ΔE = 53 ± 2 kJ/mol
→ CC#CO.N/C=C/Cl: Ea = 274 ± 2 kJ/mol, ΔE = 222 ± 2 kJ/mol
→ C[C@H]1C(=O)N[C@H]1CCl: Ea = 277 ± 2 kJ/mol, ΔE = -70 ± 2 kJ/mol
→ CC(=C=O)C=N.CCl: Ea = 447 ± 2 kJ/mol, ΔE = 62 ± 2 kJ/mol